Calculated reactions, lowest barriers found (gas phase, electronic energies; reactants and products apart; closed-shell steps only; from a machine-learned potential)

product, reaction energy, barrier (kJ/mol)

# Br.O=C(O)CCCO
O.O=C(Br)CCCO	33 ± 2	112 ± 2
CCCO.O=C(O)Br	43 ± 2	296 ± 2


# CCCC(=[SH+])C[BH2-]C(=O)CO
B/C(O)=C\O.C=C(S)CCC	60 ± 3	293 ± 3
C=O.[BH3-]CC(=[SH+])CCC.[C-]#[O+]	143 ± 3	316 ± 3


# NC(=O)CC(=O)O.NO
NC(=O)CC(O)(O)NO	-18 ± 3	125 ± 3
NOC(N)(O)CC(=O)O	-5 ± 3	143 ± 3


# CC1=CCNOC1F
CC1=CONC=C1.F	78 ± 2	254 ± 3
C/C(=C\F)CCN=O	92 ± 2	260 ± 2
C/C(=C/C=N)C(O)F	-122 ± 2	276 ± 2
CC1=C[C@H](N)O[C@H]1F	-164 ± 2	307 ± 2


# CCCC(=O)O.OO
CCCC(=O)OO.O	-19 ± 1	175 ± 1
CC(O)CC(=O)O.O	-283 ± 1	226 ± 9


# C=CC(=C)C.CC(=O)O
C=C(C)C(C)OC(C)=O	-57 ± 2	153 ± 2
CC1=CCOC(C)(O)C1	-35 ± 2	160 ± 2
C=C(C)CCOC(C)=O	-51 ± 2	166 ± 2
C=C(O)OC(C)C(=C)C	54 ± 2	198 ± 2
C=C=C(C)CC(C)(O)O	57 ± 2	221 ± 2
C=C(C)CCOC(=C)O	61 ± 2	222 ± 2
C=CC(C)COC(=C)O	71 ± 2	231 ± 2